Lowest calculated barriers found (gas phase, electronic energies; products apart; ±0.6 kcal/mol)

From CCCCOC(N)NC
- CCCCO.CNC=N: Ea = 41.6 kcal/mol, energy change 7.2 kcal/mol
- CCCCO/C=N/C.N: Ea = 55.5 kcal/mol, energy change 4.9 kcal/mol  (loss of ammonia)